Calculated reactions and barriers (gas phase, electronic energies; relative to the pair in contact; products in contact)

C#C[O:1][C:2](C)=O.[BH4-:3] → C#C[O-:1].C[CH:2]=O.[BH3:3] (loss of acetaldehyde): broken O1–C2, B3–H4; formed C2–H4; activation energy 8.7 ± 0.5 kcal/mol; ΔE 5.5 ± 0.5 kcal/mol

CC(=O)OC#[CH:1].[BH4-:2] → CC(=O)O[C][CH2:1][BH3-:2] (addition): broken B2–H3; formed C1–B2, C1–H3; activation energy 20.0 ± 0.5 kcal/mol; ΔE -11.8 ± 0.5 kcal/mol

C#COC(C)=[O:1].[BH4-:2] → C#CO[C-](C)[O:1][BH2:2].[H:3][H:4] (exchange): broken B2–H3, B2–H4; formed O1–B2, H3–H4; activation energy 76.3 ± 2.1 kcal/mol; ΔE 30.9 ± 0.5 kcal/mol

C#[C:1][O:2]C(C)=O.[BH4-:3] → C#[C:1][BH2-:3][O:2]C(C)=O.[H:4][H:5] (exchange): broken C1–O2, B3–H4, B3–H5; formed C1–B3, O2–B3, H4–H5; activation energy 95.6 ± 2.1 kcal/mol; ΔE -58.4 ± 0.5 kcal/mol